Loss of formaldehyde: 6 computed examples (gas phase, no zero-point energy; products apart; closed-shell steps only; ±0.6 kcal/mol)

reaction energy, barrier in kcal/mol
C=NP(C)CO → C=O.C=[NH+][P-]C: +37.2, 36.7
C=C=C(O)C(C)CO → C=C/C(O)=C\C.C=O: +4.6, 37.0
CCC(C=N)C=O → C/C=C/C=N.C=O: +25.3, 72.7
CNCC(CO)PCl → C=O.CNCCPCl: +20.6, 93.5
NC[C@H](CO)C[C@H](O)Cl → C=O.NCCCC(O)Cl: +21.6, 96.0
CCN1CC(CO)C1=N → C=O.CCN1CCC1=N: +22.0, 97.4